Computed reactions, easiest found (gas phase, no zero-point energy; reactants and products apart; closed-shell steps only; machine-learned potential)

product, barrier, reaction energy (kcal/mol)

Start: C=C=C(C)C(C)(S)CC(C)C
CC#CC.CC(=S)CC(C)C	42 ± 1	14 ± 1
C=C=CC.CC(=S)CC(C)C	74 ± 1	18 ± 1
CC1=CCCC1(S)CC(C)C	109 ± 1	-31 ± 1

Start: CC(F)OCCCBr
C=COCCCBr.F	58 ± 1	22 ± 1  (loss of hydrogen fluoride)
Br.C=CCOC(C)F	61 ± 1	24 ± 1  (loss of hydrogen bromide)
C=CCBr.CC(O)F	74 ± 1	18 ± 1
C=CF.OCCCBr	79 ± 1	29 ± 1
CC=O.FCCCBr	83 ± 1	16 ± 1  (loss of acetaldehyde)

Start: C/C(C=O)=N\O.O=C1C=NC1Cl
C=C(C=O)N(O)[C@@H]1N[C@H](Cl)C1=O	35 ± 1	-7 ± 1  (addition)
C[C@@](C=O)(N=O)[C@@]1(O)C=N[C@@H]1Cl	35 ± 1	7 ± 1  (addition)
C/C(C=O)=N\O[C@@]1(O)C=N[C@@H]1Cl	41 ± 1	-12 ± 1  (addition)
C/C(=N\O)[C@@H](O)O[C@@]12[C]N1[C@H]2Cl	56 ± 1	50 ± 1

Start: OC1COCS1
O=CCOCS	49 ± 1	12 ± 1
O/C=C/OCS	69 ± 1	21 ± 1
OCOCC=S	70 ± 1	16 ± 1
C1=CSCO1.O	72 ± 1	14 ± 1  (loss of water)
COCC(O)=S	75 ± 2	5 ± 1
C=O.OC1CS1	77 ± 1	28 ± 1  (loss of formaldehyde)
C=C(O)SCO	86 ± 1	6 ± 1